Calculated relative energies of isomers, kcal/mol (electronic energies, gas phase; best shapes found)

CC1CNC=NS1  0.0
C1=NSCCCN1  6.8 ± 0.5
C=C(C)SNC=N  14.6 ± 0.5
C=N/C=N\SCC  22.5 ± 0.5
CC1CN=CN=[SH]1  37.1 ± 0.5
CCC/N=C\N=S  41.0 ± 2.1
CC1C/S1=N\C=N  41.7 ± 0.5
C=CCNCN=S  49.7 ± 2.1

C=CC(C)[C+](C)C  0.0
C=CCC[C+](C)C  3.3 ± 0.3
[CH2+]/C=C/C(C)(C)C  4.3 ± 0.3

CC(Cl)/N=C/C1=NNCN1  0.0
CC(Cl)N/C=C1/N=NCN1  4.8 ± 0.7
C/C(Cl)=N/C=C1/NCNN1  7.0 ± 0.7
C[C@H](Cl)/N=C/[C@@H]1[N-]NC=[NH+]1  29.9 ± 0.7
CC(Cl)/N=C/[C-]1N=NC[NH2+]1  33.0 ± 0.7
CC(Cl)/N=C/[C-]1NNC=[NH+]1  42.5 ± 0.7

CC(=O)NCCOC(C)=O  0.0
CC(=O)OCC/N=C(\C)O  14.3 ± 0.7
CC1=NCCOC(C)(O)O1  26.6 ± 0.7
C=C(O)OCCNC(C)=O  29.0 ± 0.7

CCCOCOC(C)=O  0.0
COCCCOC(C)=O  5.2 ± 0.4
CC(=O)COCCCO  14.7 ± 0.4
COC(CCO)C(C)=O  17.3 ± 0.4
C=C(O)OCCCOC  31.2 ± 0.4

CC(C)(F)CCC(O)(F)Br  0.0
CC(C)(F)CC(F)(Br)CO  10.3 ± 0.7
CC(C)(F)C(F)(CO)CBr  13.6 ± 0.7

C[C@H]1C(=O)CO[C@]1(C)Cl  0.0
CC1=C(O)COC1(C)Cl  7.6 ± 0.6
CO/C(Cl)=C(\C)C(C)=O  23.6 ± 0.6
COC(C)(Cl)C(C)=C=O  24.8 ± 0.6

N=N/C=C1/OCONS1  0.0
NNC#CSNOC=O  7.7 ± 0.6
NN=C=C1OCONS1  14.5 ± 0.6

CC(=O)OCCN(C)C  0.0
CC(=O)CN(C)CCO  13.2 ± 0.6
C=C(O)OCCN(C)C  23.8 ± 0.6
[CH2-][NH+](C)CCOC(C)=O  55.9 ± 0.6

CB1OC(=O)C(C)O1  0.0
C=CC(=O)OB(C)O  7.8 ± 0.6
CB1OC(C)=C(O)O1  22.4 ± 0.6
CB(O)OC(C)=C=O  38.7 ± 0.6
C[BH-]1OC(=O)C(C)=[O+]1  44.3 ± 0.6